Loss of ethane, calculated (gas phase, no zero-point energy; products apart; closed-shell steps only; ±0.6 kcal/mol)

reaction energy, barrier in kcal/mol
- CC[C@](C)(O)[Si@@H](C)SC → CC.CS[SiH](C)C(C)=O: +11.8, 86.1
- CCOCC(F)CC → CC.CCC(F)C=O: +5.7, 87.6
- CCOC[SiH](C)C → CC.C[SiH](C)C=O: +9.7, 87.9
- C=C(C)C(N)(CC)NC → C=C(C)C(=N)NC.CC: +4.6, 100.1